Loss of propene, calculated reaction energy (electronic energies, gas phase; products apart; closed-shell steps only; machine-learned potential)

reaction energy in kJ/mol
C=CCOC(O)O → C=CC.O=C(O)O: -81 ± 1
CC(C)O/C=C(/CN)C(=O)F → C=CC.NCC(C=O)C(=O)F: +63 ± 3
CCO/C(CC(C)C)=N\C → C=C(NC)OCC.C=CC: +126 ± 3
C=C=C(CF)C(C)C → C=CC.CC#CCF: +107 ± 2
CC(C)OS(C)(=O)=O → C=CC.CS(=O)(=O)O: +82 ± 2
CCCC(CN)(CF)OC → C=CC.COC(CN)CF: +104 ± 3